Calculated barriers (gas phase, no zero-point energy; closed-shell steps only)

From C/N=C(\C#N)CCl
  C=NC(=C=N)CCl   activation energy 238 ± 2 kJ/mol
  C=NC1(CCl)C=N1   activation energy 257 ± 9 kJ/mol
  CN/C(C#N)=C/Cl   activation energy 268 ± 2 kJ/mol
  C=NC(=C)C#N.Cl   activation energy 290 ± 2 kJ/mol
  C=N/C(C#N)=C\Cl.[H][H]   activation energy 388 ± 2 kJ/mol

* * *

From C=CC1=C(C)N[C@@H](O)[C@@H]1OC
  C=C1N[C@@H](O)[C@H](OC)/C1=C/C   activation energy 169 ± 3 kJ/mol
  C=CC1=C(C)N=CC1OC.O   activation energy 243 ± 3 kJ/mol
  C=C[C@]12[C@@H](OC)[C@@]1(O)N[C@@H]2C   activation energy 392 ± 3 kJ/mol

* * *

From C/N=C(\C)N(C)C
  C=C([N-]C)[NH+](C)C   activation energy 275 ± 2 kJ/mol
  C=NC(=C)N(C)C.[H][H]   activation energy 293 ± 2 kJ/mol

* * *

From C/N=C(\S)COC(C)=O
  C/N=C1/COC(C)(O)S1   activation energy 151 ± 3 kJ/mol
  CN1C(=S)COC1(C)O   activation energy 161 ± 3 kJ/mol
  C/N=C(/CO)SC(C)=O   activation energy 192 ± 3 kJ/mol
  CN/C(S)=C/OC(C)=O   activation energy 268 ± 3 kJ/mol

* * *

From CCN(C)C(=N)CN
  C/N=C(/N)CN.C=C   activation energy 236 ± 2 kJ/mol
  CC[NH+](C)/C([NH-])=C/N   activation energy 288 ± 2 kJ/mol
  C=NCC.N=CCN   activation energy 396 ± 3 kJ/mol
  CCN(C)C#N.CN   activation energy 450 ± 2 kJ/mol

* * *

From C=C(C)C=C=C(C)C=O
  CC1=C/C(=C(\C)C=O)C1   activation energy 150 ± 2 kJ/mol
  C=C(C)/C=C/C(=C)C=O   activation energy 305 ± 2 kJ/mol
  CC(C)=CC1=C(C)C1=O   activation energy 306 ± 9 kJ/mol
  C=C(C)/C=C\C(=C)C=O   activation energy 313 ± 2 kJ/mol
  C#CC(C)C=O.C=C=C   activation energy 335 ± 2 kJ/mol

* * *

From C#C/C(C)=N\C
  C=C=C(C)N=C   activation energy 178 ± 2 kJ/mol
  C#CC(=C)NC   activation energy 277 ± 2 kJ/mol
  CC1=C=CCN1   activation energy 389 ± 2 kJ/mol

* * *

From C/N=C(/C)S(C)=O
  [CH2-]/N=C(/C)[S+](C)O   activation energy 207 ± 2 kJ/mol
  [CH2-][S+](O)/C(C)=N\C   activation energy 207 ± 2 kJ/mol